Calculated relative energies of isomers, kcal/mol (electronic energies, gas phase; best shapes found; from a machine-learned potential, ±0.6 kcal/mol)

isomer,energy
C=C1C(Cl)=C(OC)C1F,0
C#C/C(Cl)=C(/CF)OC,16
C=C=C(Cl)/C(=C\F)OC,17

isomer,energy
C/C([SiH3])=C(\C)C(C)C,0
C=C(C(C)C)C(C)[SiH3],1
C[C@H]([SiH3])[C@]1(C)C[C@H]1C,8

isomer,energy
C=CC1=CC1Cl,0
C=CC1(Cl)C=C1,6
ClCC=C1C=C1,11
C/C=C1C=C/1Cl,13

isomer,energy
C/C=C1\CCNC1(C)N,0
C/C=C1/CCNC1(C)N,1
C=C(CC)/C(C)=N/CN,11
C=NC(C)(N)C(=C)CC,18
C=N[C@]1(N)C[C@@]1(C)CC,21

isomer,energy
CC1C(=C=O)P1Br,0
CP1C(=C=O)C1Br,20
C=PC(Br)C=C=O,23
CP1=CC=1C(=O)Br,23
CP1C(=O)/C1=C\Br,34
C=PC(Br)C#CO,54

isomer,energy
CC(C=O)/C(N)=N/C#N,0
C/C=C/O/C(N)=N/C#N,9
C/C=C/OC(=N)N=C=N,28
C/C=C/[OH+]C(=N)N=C=[N-],64